Easiest reactions found, calculated (gas phase, electronic energies; reactants and products apart; closed-shell steps only; ±0.8 kcal/mol)

Reactant: CCN[C@@](N)(CS)[C@@H](C)N
Product: CC/N=C(/CS)C(C)N.N
Reaction energy: +10.4 kcal/mol
Barrier: 63.2 kcal/mol

Reactant: CCN[C@@](N)(CS)[C@@H](C)N
Product: C=S.CCN[C@H](N)[C@@H](C)N
Reaction energy: +26.4 kcal/mol
Barrier: 73.4 kcal/mol


Reactant: CN(O)C(=O)Br.OC#CCCl
Product: CN(O)C(O)(Br)C(=C=O)CCl
Reaction energy: -37.5 kcal/mol
Barrier: 14.3 kcal/mol

Reactant: CN(O)C(=O)Br.OC#CCCl
Product: CN(O/C(O)=C/CCl)C(=O)Br
Reaction energy: -45.9 kcal/mol
Barrier: 42.3 kcal/mol